Isomers, calculated energies in eV (gas phase, no zero-point energy; best shapes found; ±0.03 eV)

CC1(O)C=C(F)C=NO1 < [O-][N+]1=CC(F)=CC(O)C1 < C/C(O)=C\C(F)=C/N=O
0.00, 0.36, 0.81

---

C=C1CSC(=O)N1 < C=C1CSC(O)=N1 < CC1(N=C=O)CS1 < C=C(CS)N=C=O < O=C1CC(CS)=N1 < O=C/N=C1/CC1S
0.00, 0.56, 0.65, 0.68, 1.41, 2.37

---

C/C=C(/C)N=C=O < C=C1C(=O)NC1C < C/C=N\C(C)=C=O < C[C@@H]1N2C(=O)[C@]12C
0.00, 0.65, 1.38, 1.90

---

CCCC(=S)C(=N)CC < C/C=C(/N)C(=S)CCC ≈ C=C/C(N)=C(\S)CCC < C/C=C(N)\C(S)=C\CC
0.00, 0.22, 0.22, 0.24

---

[NH2+]=C1C=C2C=CC=CC2O1 < NC(=O)[CH+]c1ccccc1 < NC(C#[O+])c1ccccc1 < N=C(O)[CH+]c1ccccc1 < N=C1CC2=C[CH+]C=CC2O1
0.00, 0.52, 0.87, 1.00, 1.75

---

C#C/C(F)=C(/C)C=C=O < C#C/C(F)=C\C(C)=C=O < C#C[C@@]1(F)[C@@H]2C(=O)[C@]21C
0.00, 0.20, 1.24